Isomers by computed energy, kcal/mol (gas phase, electronic energies; best shapes found)

isomer,energy
N#CC/C=C(/Br)CO,0.0
C=C(Br)C1CC=NO1,28.7 ± 0.6
BrC1=CCC=NOC1,35.8 ± 0.6
C/C(Br)=C\C=C/N=O,48.3 ± 2.1
BrC1=CON[C@H]2C[C@@H]12,51.0 ± 0.6
C=C(Br)[C@H]1C[C@H]1N=O,61.2 ± 0.6
BrC1=CC[C]NOC1,70.5 ± 0.6

---

isomer,energy
[O-]CCC(Cl)Br,0.0
OCC[C-](Cl)Br,1.6 ± 0.4
O[CH-]CC(Cl)Br,32.3 ± 0.5

---

isomer,energy
O=P(O)(O)CCl,0.0
O=P([O-])([OH2+])CCl,32.1 ± 0.4
OP1(O)(Cl)CO1,36.6 ± 0.4
OP(O)(O)=CCl,42.4 ± 0.4

---

isomer,energy
CC1=CC=CC1S,0.0
C#CC/C(C)=C/S,33.1 ± 0.5
C=C1CC1(C)C=S,34.2 ± 0.5
C/C(=C\S)C1C=C1,53.1 ± 0.5

---

isomer,energy
CC(C)C(F)C=N,0.0
C[C@H]1C[C@@H](N)[C@@H]1F,6.2 ± 0.5
C[C@H]1C[C@@H]([NH3+])[C-]1F,77.5 ± 0.5

---

isomer,energy
N#Cc1ccc([C-](Cl)CCO)cc1,0.0
N#Cc1ccc(C(Cl)CC[O-])cc1,8.0 ± 0.9
N#Cc1c[c-]c(C(Cl)CCO)cc1,15.3 ± 0.9
N#Cc1ccc(C(Cl)C[CH-]O)cc1,47.7 ± 0.9